Lowest calculated barriers found (gas phase, no zero-point energy; reactants and products apart; closed-shell steps only; from a machine-learned potential)

Reactant: NOCNC(=S)S
Product: NOCN=C(S)S
Barrier: 39 ± 1 kcal/mol
Reaction energy: 13 ± 1 kcal/mol

Reactant: NOCNC(=S)S
Product: C=NC(=S)S.NO
Barrier: 74 ± 1 kcal/mol
Reaction energy: 27 ± 1 kcal/mol

Reactant: C=CCPC.CN(C)OSN
Product: CPCC(C)NSON(C)C
Barrier: 60 ± 1 kcal/mol
Reaction energy: -20 ± 1 kcal/mol

Reactant: C=CCPC.CN(C)OSN
Product: CCC(CPC)N(C)OSN
Barrier: 90 ± 1 kcal/mol
Reaction energy: -23 ± 1 kcal/mol

Reactant: CC1(C)ONN=C1C(F)S
Product: CC1(C)ONN[C@@]12S[C@@H]2F
Barrier: 34 ± 1 kcal/mol
Reaction energy: 10 ± 1 kcal/mol

Reactant: CC1(C)ONN=C1C(F)S
Product: CC1(C)ONN=C1C=S.F
Barrier: 46 ± 1 kcal/mol
Reaction energy: 5 ± 1 kcal/mol

Reactant: CC1(C)ONN=C1C(F)S
Product: CC1(C)O[NH+]=N[C@@H]1[C@H](F)[S-]
Barrier: 58 ± 2 kcal/mol
Reaction energy: 45 ± 2 kcal/mol

Reactant: CC1(C)ONN=C1C(F)S
Product: CC1(C)ON=[NH+][C-]1C(F)S
Barrier: 58 ± 1 kcal/mol
Reaction energy: 19 ± 1 kcal/mol

Reactant: CC1(C)ONN=C1C(F)S
Product: CC1(C)ONN/C1=C(/F)S
Barrier: 77 ± 1 kcal/mol
Reaction energy: 11 ± 1 kcal/mol

Reactant: CN=C=NC(CO)OCO
Product: C/N=C1/NC(CO)OCO1
Barrier: 43 ± 1 kcal/mol
Reaction energy: -13 ± 1 kcal/mol

Reactant: CN=C=NC(CO)OCO
Product: C/N=C/N=C/CO.O=CO
Barrier: 44 ± 1 kcal/mol
Reaction energy: -6 ± 1 kcal/mol

Reactant: CN=C=NC(CO)OCO
Product: C/N=C\N=C\CO.O=CO
Barrier: 46 ± 1 kcal/mol
Reaction energy: -4 ± 1 kcal/mol

Reactant: CN=C=NC(CO)OCO
Product: C=O.CN=C=NC(O)CO
Barrier: 48 ± 1 kcal/mol
Reaction energy: 15 ± 1 kcal/mol

Reactant: CN=C=NC(CO)OCO
Product: CNC#N.O/C=C\OCO
Barrier: 48 ± 1 kcal/mol
Reaction energy: 17 ± 1 kcal/mol

Reactant: CN=C=NC(CO)OCO
Product: CNC1=NC(OCO)CO1
Barrier: 51 ± 1 kcal/mol
Reaction energy: -25 ± 1 kcal/mol

Reactant: CN=C=NC(CO)OCO
Product: C/N=C1/NC(OCO)CO1
Barrier: 55 ± 1 kcal/mol
Reaction energy: -18 ± 1 kcal/mol

Reactant: CN=C=NC(CO)OCO
Product: C/N=C/N=C\OCO.C=O
Barrier: 61 ± 1 kcal/mol
Reaction energy: 21 ± 1 kcal/mol

Reactant: N#CCCCC(=O)C=O
Product: O=C1CCC=C=NC1O
Barrier: 53 ± 1 kcal/mol
Reaction energy: 30 ± 1 kcal/mol

Reactant: N#CCCCC(=O)C=O
Product: O=CC1(O)CCC=C=N1
Barrier: 59 ± 1 kcal/mol
Reaction energy: 47 ± 1 kcal/mol

Reactant: N#CCCCC(=O)C=O
Product: N#CCCC[C]O.[C-]#[O+]
Barrier: 64 ± 1 kcal/mol
Reaction energy: 55 ± 1 kcal/mol

Reactant: N#CCCCC(=O)C=O
Product: N#CCC/C=C1/OC1O
Barrier: 64 ± 1 kcal/mol
Reaction energy: 30 ± 1 kcal/mol

Reactant: N#CCCCC(=O)C=O
Product: N=C1CCC=C(C=O)O1
Barrier: 73 ± 1 kcal/mol
Reaction energy: 3 ± 1 kcal/mol

Reactant: N#CCCCC(=O)C=O
Product: N#CCC/C=C(\O)C=O
Barrier: 76 ± 1 kcal/mol
Reaction energy: 0 ± 1 kcal/mol

Reactant: N#CCCCC(=O)C=O
Product: N#CCCC(C=O)C=O
Barrier: 79 ± 1 kcal/mol
Reaction energy: 5 ± 1 kcal/mol

Reactant: N#CCCCC(=O)C=O
Product: N=C=CCCC(=O)C=O
Barrier: 94 ± 1 kcal/mol
Reaction energy: 27 ± 1 kcal/mol

Reactant: C=N[C@@](C)(Br)[C@](C)(Cl)CC
Product: C=NC(C)(Br)C(=C)CC.Cl
Barrier: 57 ± 1 kcal/mol
Reaction energy: 19 ± 1 kcal/mol

Reactant: C=N[C@@](C)(Br)[C@](C)(Cl)CC
Product: C/N=C(\C)Br.C=C(Cl)CC
Barrier: 66 ± 1 kcal/mol
Reaction energy: 24 ± 1 kcal/mol

Reactant: C=N[C@@](C)(Br)[C@](C)(Cl)CC
Product: [CH]N[C@@](C)(Br)[C@](C)(Cl)CC
Barrier: 87 ± 1 kcal/mol
Reaction energy: 40 ± 1 kcal/mol

Reactant: CC1(C)OC1P(F)ON
Product: CC(C)(C=O)P(F)ON
Barrier: 49 ± 1 kcal/mol
Reaction energy: -19 ± 1 kcal/mol

Reactant: CC1(C)OC1P(F)ON
Product: C=C(C)C(O)P(F)ON
Barrier: 63 ± 1 kcal/mol
Reaction energy: -6 ± 1 kcal/mol

Reactant: CC1(C)OC1P(F)ON
Product: CC(C)(O)C#P(F)ON
Barrier: 73 ± 1 kcal/mol
Reaction energy: 49 ± 1 kcal/mol

Reactant: CC1(C)OC1P(F)ON
Product: CC1(C)O/C1=P/ON.F
Barrier: 78 ± 1 kcal/mol
Reaction energy: 50 ± 1 kcal/mol

Reactant: C#CC(=S)/C=C1\[C@@H](O)[Si@H]1C
Product: C#C/C(=C/C1=C[SiH]1C)SO
Barrier: 55 ± 1 kcal/mol
Reaction energy: 1 ± 1 kcal/mol

Reactant: C#CC(=S)/C=C1\[C@@H](O)[Si@H]1C
Product: C#CC(=S)C[C@@]12O[C@@H]1[Si@H]2C
Barrier: 70 ± 1 kcal/mol
Reaction energy: 18 ± 1 kcal/mol